Easiest reactions found, calculated (gas phase, electronic energies; reactants and products apart; closed-shell steps only)

CCNC1CNC1=O
  C=[NH+]/C([O-])=C\NCC   Ea = 52.9 ± 2.1 kcal/mol, energy change +32.7 ± 2.1 kcal/mol
  C=CNCC.N=C=O   Ea = 56.1 ± 0.6 kcal/mol, energy change +4.2 ± 0.6 kcal/mol
  CC/N=C/CN.[C-]#[O+]   Ea = 68.9 ± 0.6 kcal/mol, energy change +8.7 ± 0.6 kcal/mol
  C=C.NC1CNC1=O   Ea = 76.5 ± 0.6 kcal/mol, energy change +20.6 ± 0.6 kcal/mol
  CCNC(=C=O)CN   Ea = 82.2 ± 0.6 kcal/mol, energy change +19.9 ± 0.6 kcal/mol
  CCNC1=C(O)NC1   Ea = 90.5 ± 0.6 kcal/mol, energy change +31.0 ± 0.6 kcal/mol

* * *

CC(=C=C=O)C(C)C
  C=CC.CC#CC=O   Ea = 59.9 ± 0.3 kcal/mol, energy change +28.4 ± 0.3 kcal/mol
  CC1=C(C=O)C1(C)C   Ea = 72.0 ± 2.0 kcal/mol, energy change +16.2 ± 0.3 kcal/mol
  C=CC.CC=C=C=O   Ea = 73.4 ± 2.0 kcal/mol, energy change +28.8 ± 0.3 kcal/mol
  CC(C)=C(C)C#CO   Ea = 79.3 ± 0.3 kcal/mol, energy change +16.3 ± 0.3 kcal/mol
  CC1=C=C(O)CC1C   Ea = 94.4 ± 0.3 kcal/mol, energy change +21.9 ± 0.3 kcal/mol
  CC1=CC(=O)CC1C   Ea = 98.3 ± 0.3 kcal/mol, energy change -39.1 ± 0.3 kcal/mol

* * *

CC1OC(N)=C1N
  C/C=C(\N)C(N)=O   Ea = 20.6 ± 0.5 kcal/mol, energy change -43.2 ± 0.5 kcal/mol
  C/C=C(/N)C(N)=O   Ea = 24.2 ± 0.5 kcal/mol, energy change -39.7 ± 0.5 kcal/mol
  CC1OC(=N)C1=N.[H][H]   Ea = 69.9 ± 0.5 kcal/mol, energy change +15.4 ± 0.5 kcal/mol
  CCOC(N)=C=N   Ea = 97.8 ± 0.5 kcal/mol, energy change +12.6 ± 0.5 kcal/mol

* * *

O=NC1(S)OCC1=O
  O=[NH+]C1([S-])OCC1=O   Ea = 23.8 ± 0.6 kcal/mol, energy change +12.6 ± 0.6 kcal/mol
  O=C1COC(S)=NO1   Ea = 28.4 ± 0.6 kcal/mol, energy change -44.0 ± 0.6 kcal/mol
  O=NC(=S)C(=O)CO   Ea = 37.1 ± 0.6 kcal/mol, energy change -6.1 ± 2.1 kcal/mol
  O=C=CO/C(S)=N\O   Ea = 39.5 ± 0.6 kcal/mol, energy change -4.5 ± 0.6 kcal/mol

* * *

CCB(N)O.CN1CC1=O
  CCB(O)NC(=O)N(C)C   Ea = 44.2 ± 0.7 kcal/mol, energy change -58.5 ± 0.7 kcal/mol

* * *

C=C1C=NC1.PC1C=CC1
  C=C1C=N[C@H]1[C@@H]1CC[C@H]1P   Ea = 29.8 ± 0.7 kcal/mol, energy change -32.1 ± 0.7 kcal/mol
  C=C1CN[C@H]1[C@H]1C=C(P)C1   Ea = 30.5 ± 0.7 kcal/mol, energy change -22.7 ± 0.7 kcal/mol
  PC1=C[C@H](C[C@@H]2C=NC2)C1   Ea = 31.6 ± 0.7 kcal/mol, energy change -26.9 ± 0.7 kcal/mol

* * *

BC(O)(CN)C(C)(C)C
  CC(C)(C)[BH2-]C(=[OH+])CN   Ea = 16.8 ± 0.7 kcal/mol, energy change +5.8 ± 0.6 kcal/mol

* * *

CNC(=O)NC.ClC1C=COC1
  CNC(O)(NC)C1(Cl)C=COC1   Ea = 59.8 ± 0.9 kcal/mol, energy change +11.8 ± 0.8 kcal/mol
  CN.CNC(=O)C1=COCC1Cl   Ea = 65.5 ± 0.8 kcal/mol, energy change +4.8 ± 0.8 kcal/mol